Calculated relative energies of isomers, kcal/mol (gas phase, no zero-point energy; best shapes found; machine-learned potential, ±0.6 kcal/mol)

isomer,energy
C=CC/C(CCl)=N/N=C\C,0.0
C/C=N\N=C(/CCl)C1CC1,4.6
C/C=N\NC(CCl)=C1CC1,21.8

isomer,energy
FC[Si]1(Br)CCCO1,0.0
F[Si]1(OBr)CCCC1,2.0
FC[Si]1(OBr)CCC1,75.4
CCC/[Si](=C/F)OBr,107.8